Isomers by computed energy, kcal/mol (gas phase, no zero-point energy; best shapes found; ±0.5 kcal/mol)

isomer,energy
COC(=O)C(N)CC(N)=O,0
COC(=O)C(N)CC(=N)O,13
CO[C@@]1(O)OC(=N)C[C@@H]1N,20
CO[C@@]1(O)OC(N)=C[C@@H]1N,28
COC1=C(N)CC(N)(O)O1,38

isomer,energy
C/C=C/P(C)C,0
C=CCP(C)C,2
CP(C)C1CC1,7
C[PH]1(C)C2CC21,64

isomer,energy
C/C(Br)=C(/F)C(=O)F,0
O=C(F)[C@@]1(F)C[C@H]1Br,11
C=C(Br)/C(F)=C(\O)F,24

isomer,energy
NC(C[NH+]=O)[SiH2][O-],0
NC([SiH3])C[N+](=O)[O-],11
NC([SiH3])CON=O,14
NC([SiH3])/C=[N+](\[O-])O,24
NC([SiH3])/C=[N+](/[O-])O,26